Computed activation energies (electronic energies, gas phase; relative to separate molecules; closed-shell steps only; ±4 kJ/mol)

reactant: C[N+](=[CH2:3])[O-:4].O=C=[N:2][CH2:1]CC(=O)O
product: CN([CH2:3][N:2]=C=O)[O:4][CH2:1]CC(=O)O
bonds: broken C1–N2; formed C1–O4, N2–C3
barrier: 283 kJ/mol